[1,3] shift of a group: 10 computed examples (gas phase, no zero-point energy; closed-shell steps only; machine-learned potential)

(barrier, reaction energy; kJ/mol)
CC(Br)N(C)C(=O)F | C/C=[N+](/C)C([O-])(F)Br | 163 ± 2 | 138 ± 2
C=C(C#N)C(C)=O | C=C=C=NC(C)=O | 335 ± 2 | 164 ± 2
C=CC(Br)OC=N | N=CO/C=C\CBr | 172 ± 9 | -7 ± 2
C=CC(Cl)OC=N | C=CC(Cl)NC=O | 300 ± 2 | -68 ± 2
C#CC(S)C(C)(C)C | CC(C)(C)C=C=CS | 228 ± 3 | -12 ± 2
CPCC=O | C=COPC | 223 ± 2 | 22 ± 1
COC=C=CC(C)[SiH2]N | C/C(C=O)=C/C(C)[SiH2]N | 283 ± 3 | -152 ± 3
O=C=C1BCNC1=S | O=C=C=C1NCBS1 | 293 ± 2 | 48 ± 2
CC[C@]12CN=N[C@H]1O2 | CCC12CN1N=CO2 | 207 ± 9 | -13 ± 2
NN(CO)C(=C=C=O)CO | NC(=C=O)/C(CO)=N/CO | 307 ± 9 | -85 ± 3